[R]c1ccco1 with hydroxyborane (addition): calculated barriers for 6 substituents R (gas phase, no zero-point energy; relative to separate molecules; lowest routes found; ±3 kJ/mol)

R = bromo: BO.Brc1ccco1 → OBC1(Br)CC=CO1

barrier, reaction energy (kJ/mol)
chloromethyl: 106, -67
formyl: 114, -57
bromo: 118, -101
chloro: 119, -93
fluoro: 120, -101
cyano: 123, -61